Isomers by computed energy, kcal/mol (gas phase, electronic energies; best shapes found; machine-learned potential)

isomer,energy
C=CN(CS)CCF,0.0
C/C=[N+](\C[S-])CCF,16.3 ± 0.6
C=C[NH+](C[S-])CCF,25.7 ± 0.6

isomer,energy
C=C(O)C(=O)C(=C=O)C=O,0.0
O=C=C1COC=C(O)C1=O,2.8 ± 0.4
O=C=C1COCC(=O)C1=O,7.9 ± 0.4
C=C(C=O)C(=O)C(=O)C=O,13.7 ± 0.4
O=C1COCC2=C1OC2=O,26.0 ± 0.4
O=C=C=COCC(=O)C=O,36.0 ± 0.5
O=C=C1C[OH+]C=C([O-])C1=O,75.1 ± 0.4

isomer,energy
O=C=CC(S)CO,0.0
OC#CC(S)CO,30.3 ± 0.5
OC1OCC2[SH+][C-]12,50.6 ± 0.5
OCC([S-])C=C=[OH+],68.8 ± 2.1

isomer,energy
CB/C=C\C=C=NCOC,0.0
CBC1C=C/C1=N\COC,6.8 ± 0.7
CBN(COC)C1=CC=C1,12.3 ± 0.7
CB[C@H]1[C@@H]2C[C@]12/N=C\OC,18.3 ± 0.7
CB[C@]12C[C@H]1/C2=N\COC,20.8 ± 0.7
C=[BH-]C1C=C/C1=[NH+]\COC,41.9 ± 0.8